Computed reactions, easiest found (electronic energies, gas phase; reactants and products apart; closed-shell steps only)

reaction, barrier, reaction energy (eV)
CC(C)(C)CC(CN)CN>>C=C(CN)CC(C)(C)C.N,3.20 ± 0.03,+0.49 ± 0.03
C=CC(=C)C.O=[O+][O-]>>C=C(C)C1COOO1,0.14 ± 0.01,-2.29 ± 0.01
C=CC(=C)C.O=[O+][O-]>>C=CC1(C)COOO1,0.16 ± 0.02,-2.28 ± 0.02
C=CC(=C)C.O=[O+][O-]>>C=CC(=C)COOO,1.01 ± 0.09,-1.82 ± 0.01
FC(Cl)C(=S)[SH+][BH2-]CC1CO1>>FC(Cl)C=S.SBCC1CO1,0.86 ± 0.03,-0.66 ± 0.03
C=CC=C.C=Cc1ccc(N)cc1>>C=C[C@]12C=CC(N)=C[C@H]1CC=CC2,1.68 ± 0.04,-0.22 ± 0.04
C=CC=C.C=Cc1ccc(N)cc1>>C=CC1=C[C@H]2CC=CC[C@@]2(N)C=C1,1.82 ± 0.04,-0.30 ± 0.04
C=CC=C.C=Cc1ccc(N)cc1>>C=CC(=C)C/C=C1\C=CC(N)=CC1,3.62 ± 0.10,+0.33 ± 0.04
FC1=C(Cl)S1>>FC(Cl)=C=S,1.24 ± 0.02,-1.26 ± 0.02
FC1=C(Cl)S1>>FSC#CCl,2.42 ± 0.09,-0.41 ± 0.02
B.C=CCF>>BF.C=CC,0.55 ± 0.02,-2.46 ± 0.02
B.C=CCF>>BC(F)C=C.[H][H],2.38 ± 0.02,+0.10 ± 0.02
C=CC(=C)C.C=[N+](C)[O-]>>C=CC1(C)CCN(C)O1,0.55 ± 0.03,-1.21 ± 0.03
C=CC(=C)C.C=[N+](C)[O-]>>C=C(C)C1CCN(C)O1,0.60 ± 0.03,-1.23 ± 0.03
C=CC(=C)C.C=[N+](C)[O-]>>C=C(C)C1CON(C)C1,0.63 ± 0.03,-1.11 ± 0.03
C=CCN.O>>CC(O)CN,2.25 ± 0.02,-0.80 ± 0.02
C=CCN.O>>NCCCO,2.51 ± 0.02,-0.66 ± 0.02
CPOC1(C)NCS1>>CPO/C(C)=[NH+]/C[S-],0.92 ± 0.02,+0.66 ± 0.02
CPOC1(C)NCS1>>CPO/C(C)=[NH+]\C[S-],1.15 ± 0.02,+0.78 ± 0.03
CPOC1(C)NCS1>>C=[NH+]C(C)([S-])OPC,1.40 ± 0.02,+0.85 ± 0.02
CPOC1(C)NCS1>>CC1=NCS1.CPO,1.67 ± 0.03,+0.35 ± 0.02
C=Cc1ccc(C)cc1.O>>Cc1ccc(CCO)cc1,2.55 ± 0.02,-0.47 ± 0.02
C=Cc1ccc(C)cc1.O>>CC1=CC/C(=C\CO)C=C1,2.99 ± 0.02,+0.89 ± 0.02
C=Cc1ccc(C)cc1.O>>C=CC1(O)C=CC(C)=CC1,3.19 ± 0.02,+1.01 ± 0.02
C=Cc1ccc(C)cc1.O>>C=CC1=C[C@H](O)[C@@H](C)C=C1,3.20 ± 0.02,+0.91 ± 0.02
C[C@H]([SiH3])[C@@H](N)C=C=C=O>>C[C@@H]1[SiH2]C(=C=O)C[C@@H]1N,1.96 ± 0.03,-1.90 ± 0.03
C[C@H]([SiH3])[C@@H](N)C=C=C=O>>C#CC=O.CC([SiH3])C=N,2.34 ± 0.03,+1.01 ± 0.03
C[C@H]([SiH3])[C@@H](N)C=C=C=O>>C[C@H]([SiH3])[C@@H]1C=CC(=O)N1,3.03 ± 0.03,-2.18 ± 0.03
C[C@H]([SiH3])[C@@H](N)C=C=C=O>>CC([SiH3])/C(N)=C\C#CO,3.49 ± 0.03,+0.31 ± 0.03
C=CB(O)O.C=COC>>C=CB(O)OC(C)OC,1.90 ± 0.03,-0.79 ± 0.03
C=CB(O)O.C=COC>>C=CB(O)OCCOC,2.87 ± 0.03,-0.28 ± 0.03
C=CB(O)O.C=COC>>OB(O)C1CCCOC1,3.67 ± 0.09,-1.67 ± 0.03